Computed barriers for different R in [R]CC(=O)C=C with ammonia (addition) (electronic energies, gas phase; relative to separate molecules; lowest routes found; machine-learned potential, ±0.6 kcal/mol)

R = allyl: C=CCCC(=O)C=C.N → C=CCCC(N)(O)C=C

| R | barrier (kcal/mol) | reaction energy (kcal/mol) |
|---|---|---|
| dihydroxyboryl | 39.9 | -6.2 |
| methoxymethyl | 38.9 | -3.9 |
| methylsulfonyl | 32.8 | -8.2 |
| acetyl | 28.8 | -8.5 |
| allyl | 35.7 | -4.5 |
| amino | 29.1 | -9.5 |
| isopropyl | 37.2 | -3.7 |